Substituent effects on [R]c1ccco1 with methylborane (addition), calculated (gas phase, electronic energies; relative to separate molecules; lowest routes found; from a machine-learned potential, ±0.6 kcal/mol)

R = dihydroxyboryl: BC.OB(O)c1ccco1 → CBC1(B(O)O)CC=CO1

R,barrier / kcal/mol,reaction energy / kcal/mol
H,7,-14
formyl,8,-13
ethyl,8,-13
carboxy,8,-13
hydroxy,9,-19
dihydroxyboryl,12,-10